Lowest calculated barriers found (gas phase, no zero-point energy; products apart; closed-shell steps only; machine-learned potential)

From N=C=C1COCN1
  N=CC1=NCOC1   activation energy 52.3 ± 0.5 kcal/mol, reaction energy -23.7 ± 0.5 kcal/mol  ([1,3] hydrogen shift)
  C=C([NH-])C#[NH+].C=O   activation energy 60.3 ± 0.5 kcal/mol, reaction energy 59.1 ± 0.5 kcal/mol  (retro-[3+2] cycloaddition)
  C=C(C#N)NCO   activation energy 60.4 ± 0.5 kcal/mol, reaction energy -26.5 ± 0.5 kcal/mol
  C=C(C=N)NC=O   activation energy 65.6 ± 0.5 kcal/mol, reaction energy -39.5 ± 0.5 kcal/mol
  C=NC(=C=N)CO   activation energy 67.2 ± 0.5 kcal/mol, reaction energy 3.3 ± 0.5 kcal/mol

From C=NNC(C)(C)OC
  C=NN=C(C)C.CO   activation energy 51.4 ± 0.6 kcal/mol, reaction energy 10.6 ± 0.6 kcal/mol  (loss of methanol)
  C=C(C)OC.CN=N   activation energy 62.0 ± 0.6 kcal/mol, reaction energy 22.0 ± 0.6 kcal/mol
  C=[NH+][N-]C(C)(C)OC   activation energy 71.1 ± 0.6 kcal/mol, reaction energy 17.8 ± 0.6 kcal/mol  ([1,2] hydrogen shift)
  C=NNC.CC(C)=O   activation energy 76.6 ± 0.6 kcal/mol, reaction energy 3.9 ± 0.6 kcal/mol  (loss of acetone)
  C.C=N/N=C(/C)OC   activation energy 100.1 ± 0.6 kcal/mol, reaction energy 10.2 ± 0.6 kcal/mol  (loss of methane)

From NC(=S)CCl
  N=C(S)CCl   activation energy 40.2 ± 0.3 kcal/mol, reaction energy 12.6 ± 0.4 kcal/mol  ([1,3] hydrogen shift)
  N/C(S)=C\Cl   activation energy 55.0 ± 0.4 kcal/mol, reaction energy 14.8 ± 0.3 kcal/mol  ([1,3] hydrogen shift)
  C=C(N)SCl   activation energy 65.0 ± 2.0 kcal/mol, reaction energy 19.5 ± 0.4 kcal/mol  ([1,3] shift of a group)
  [NH3+]/C([S-])=C\Cl   activation energy 80.0 ± 0.3 kcal/mol, reaction energy 36.1 ± 0.3 kcal/mol  ([1,3] hydrogen shift)
  CCl.N=C=S   activation energy 93.1 ± 0.4 kcal/mol, reaction energy 16.8 ± 0.4 kcal/mol  (loss of chloromethane)

From ClOC1(Br)CCCO1
  Br.ClOC1=CCCO1   activation energy 27.3 ± 0.6 kcal/mol, reaction energy 24.1 ± 0.6 kcal/mol  (loss of hydrogen bromide)
  O=C(CCCBr)OCl   activation energy 51.1 ± 0.6 kcal/mol, reaction energy -16.2 ± 0.6 kcal/mol
  BrC1=CCCO1.OCl   activation energy 57.2 ± 0.6 kcal/mol, reaction energy 25.3 ± 0.6 kcal/mol
  O=C(Br)CCCOCl   activation energy 71.1 ± 0.6 kcal/mol, reaction energy -5.2 ± 0.6 kcal/mol